[1,2] hydrogen shift: 6 computed examples (electronic energies, gas phase; closed-shell steps only)

barrier, reaction energy in kcal/mol
CC#CN=S | C=CC#[N+][S-] | 38.4 ± 2.0 | -32.1 ± 2.0
CC1=CC(N=S)NS1 | CC1=[S+]N/C(=N\[S-])C1 | 45.8 ± 2.1 | +13.5 ± 2.1
CC(=C=O)C1=NNC1 | CC(=C=O)C1[CH-][NH+]=N1 | 54.9 ± 0.6 | +31.5 ± 0.6
CC1=NN[SiH](Cl)C1=O | CC1=C([O-])[SiH](Cl)N=[NH+]1 | 69.3 ± 0.6 | +22.2 ± 0.6
CC1=C=N[C]C=N1 | CC1=C=NC#CN1 | 78.9 ± 0.6 | +43.6 ± 0.6
C=C=NC(=C=S)CNO | C=C=NC(=C=S)C[NH2+][O-] | 103.3 ± 2.1 | +20.3 ± 0.6